[2+2] cycloaddition, calculated (gas phase, no zero-point energy; relative to separate molecules; closed-shell steps only; machine-learned potential)

(barrier, reaction energy; kcal/mol)
C#N.O=S=O | O=S1C=NO1 | 80.9 ± 0.4 | 61.1 ± 0.3
C=CC(=C)C.O=S=O | C=CC1(C)CS(=O)O1 | 36.8 ± 0.6 | 8.7 ± 0.6
O=S=O.c1cc[nH]c1 | O=S1OC2C=CNC21 | 48.9 ± 0.6 | 30.0 ± 0.6
C=CO.O=S=O | O=S1CC(O)O1 | 32.4 ± 0.4 | 4.6 ± 0.4
BO.O=S=O | O=S1O[BH2-][OH+]1 | 14.6 ± 0.4 | 13.2 ± 0.3
C=C/C=C\OC.O=S=O | CO/C=C\C1CS(=O)O1 | 37.4 ± 0.6 | 10.3 ± 0.6
C=CC(=C)OC.O=S=O | C=CC1(OC)CS(=O)O1 | 29.2 ± 0.7 | 7.7 ± 0.6
C=CO.O=S=O | O=S1OCC1O | 46.9 ± 0.5 | 8.7 ± 0.4
O=S=O.c1c[nH]cn1 | O=S1OC2NC=NC21 | 45.1 ± 0.6 | 24.0 ± 0.6
O=S=O.c1cc[nH]c1 | O=S1OC2NC=CC21 | 41.6 ± 0.6 | 26.0 ± 0.6
C=CC=C.O=S=O | C=CC1COS1=O | 45.8 ± 0.5 | 12.9 ± 0.5
CC(N)SC=S.CCN1C=C(C)O1 | CCN1O[C@]2(C)S[C@H](S[C@H](C)N)[C@H]12 | 25.7 ± 0.9 | -18.7 ± 0.9